Substituent effects on [R]CC#N, computed (electronic energies, gas phase; closed-shell steps only; lowest routes found)

R = dimethylphosphino: CP(C)CC#N → CP(C)C1C=N1

R,barrier / kJ/mol,reaction energy / kJ/mol
isopropenyl,330 ± 9,177 ± 2
aminomethyl,376 ± 8,186 ± 1
dimethylphosphino,351 ± 9,199 ± 2
fluoro,359 ± 1,140 ± 1
bromo,357 ± 1,166 ± 1
formyl,337 ± 9,165 ± 1
nitro,350 ± 9,143 ± 2
allyl,370 ± 9,187 ± 2
methyl,369 ± 8,187 ± 1